Calculated barriers (gas phase, electronic energies; closed-shell steps only; machine-learned potential)

reaction, barrier (kcal/mol)
N=CP(COCN)OC=S>>N=CP(COCN)SC=O,23.1 ± 0.7
N=CP(COCN)OC=S>>N=C/P=C\OCN.O=CS,48.1 ± 0.8
N=CP(COCN)OC=S>>NCOC/P=C/NSC=O,48.9 ± 0.7
N=CP(COCN)OC=S>>N/C=P\COCN.O=C=S,56.2 ± 0.7
CCN/C=N/C(C)(N)CC#N>>CCN[C]NC(C)(N)CC#N,78.2 ± 0.8
CCN/C=N/C(C)(N)CC#N>>CCN/C=N/C1(C)CC(=N)N1,94.1 ± 0.8
CCC[C@](O)(F)[C@@H](C)Cl>>CCCC(=O)C(C)Cl.F,44.5 ± 0.6
CCC[C@](O)(F)[C@@H](C)Cl>>CCCC(=O)F.CCCl,90.8 ± 0.6
CON(/C=N/S)C(=O)N=N>>CON([C]O)/C=N/S.N#N,21.4 ± 0.7
CON(/C=N/S)C(=O)N=N>>CON1C=[N+](S)NN=C1[O-],34.8 ± 0.7
CON(/C=N/S)C(=O)N=N>>C=O.N=NC(=O)/N=C/NS,44.4 ± 0.7
CON(/C=N/S)C(=O)N=N>>C=O.N=N/C(O)=N\C=N\S,53.4 ± 0.7
C=C(C)N/C(N=S)=N/C>>C=N/C(=N\S)NC(=C)C,12.7 ± 2.1
C=C(C)N/C(N=S)=N/C>>C=C1CSN/C(=N\C)N1,24.4 ± 2.1
C=C(C)N/C(N=S)=N/C>>C=C(C)[N-]/C(N=[SH+])=N/C,38.4 ± 2.1
NCOCCC(O)F>>F.NCOCCC=O,45.7 ± 0.6
NCOCCC(O)F>>F.NCOC/C=C\O,54.2 ± 0.6
NCOCCC(O)F>>C=N.OCCC(O)F,58.6 ± 0.6
NCOCCC(O)F>>NCOC/C=C/F.O,77.1 ± 0.6
NCOCCC(O)F>>CCOCN.O=CF,88.3 ± 0.6